Computed reactant, transition state and product (electronic energies, gas phase; ±4 kJ/mol)

N#Cc1ccc(CCO[N+](=O)[O-])cc1 → N#Cc1ccc(CC=O)cc1.O=NO

Start (Å)
C 1.4 -0.7 -1.4
C 2.5 -0.1 -0.6
O 2.5 -0.6 0.7
N 1.9 0.1 1.7
O 1.8 -0.5 2.7
O 1.5 1.2 1.4
C 0.0 -0.3 -0.8
C -0.7 0.8 -1.2
C -1.9 1.1 -0.6
C -2.4 0.3 0.4
C -3.6 0.6 1.0
N -4.7 0.9 1.6
C -1.7 -0.9 0.7
C -0.5 -1.2 0.1
H 1.5 -1.7 -1.5
H 1.4 -0.2 -2.5
H 2.4 1.0 -0.6
H 3.5 -0.4 -1.1
H -0.3 1.5 -1.9
H -2.4 2.0 -0.8
H -2.2 -1.6 1.5
H -0.0 -2.1 0.4

Saddle point (Å), 189 kJ/mol above the start
C 1.3 -0.6 -1.5
C 2.5 -0.4 -0.6
O 2.5 -1.0 0.6
N 2.2 0.6 1.8
O 2.0 0.7 2.9
O 2.2 1.5 0.9
C -0.0 -0.4 -0.8
C -0.7 0.8 -1.1
C -2.0 1.0 -0.5
C -2.5 0.1 0.4
C -3.8 0.4 1.0
N -4.8 0.5 1.5
C -1.8 -1.0 0.7
C -0.5 -1.3 0.1
H 1.3 -1.7 -1.8
H 1.4 0.0 -2.4
H 2.4 0.8 -0.1
H 3.5 -0.3 -1.0
H -0.3 1.5 -1.8
H -2.5 1.9 -0.8
H -2.2 -1.7 1.4
H 0.0 -2.2 0.3

Product (Å), -109 kJ/mol from the start
C 1.4 -0.9 -1.9
C 2.7 -0.6 -1.2
O 2.8 -0.1 -0.1
N 0.7 0.4 2.7
O 0.0 1.0 3.5
O 1.1 1.3 1.7
C 0.2 -0.5 -1.1
C -0.4 0.8 -1.2
C -1.5 1.2 -0.5
C -2.0 0.3 0.5
C -3.2 0.7 1.2
N -4.1 1.0 1.8
C -1.5 -1.0 0.6
C -0.4 -1.4 -0.1
H 1.4 -1.9 -2.1
H 1.4 -0.3 -2.8
H 1.7 0.8 1.1
H 3.6 -0.9 -1.7
H -0.0 1.5 -2.0
H -2.0 2.1 -0.6
H -1.9 -1.7 1.4
H 0.1 -2.3 0.0

Bond lengths, start to saddle to product (Å; atoms in order): C2–H17 1.09, 1.31, 2.86; O3–N4 1.42, 2.03, 3.53; O6–H17 2.18, 1.31, 0.98